Computed reactions and barriers (electronic energies, gas phase; reactants and products apart; from a machine-learned potential)

S=C[C:1]#C[N:2]1CN[CH2:3][O:4]1>>S=C[CH:1]=C=[N:2]CN[CH:3]=[O:4]
broken N2–O4, C3–H5; formed C1–H5
barrier 33 ± 2 kcal/mol; ΔE -71 ± 1 kcal/mol


C[C:1]1(F)C(C=O)=N[C:2]1=N>>C/[C:1](F)=C(/C=O)N=[C:2]=N
broken C1–C2
barrier 34 ± 1 kcal/mol; ΔE -17 ± 1 kcal/mol

C[C:1]1(F)[C:2](=N)[N:3]=[C:4]1C=O>>C[C:1](F)=[C:2]=N.O=C[C:4]#[N:3]
broken C1–C4, C2–N3
barrier 62 ± 1 kcal/mol; ΔE +25 ± 1 kcal/mol

CC1(F)C(=N)[N:1]=[C:2]1[CH:3]=O>>CC1(F)C(=N)[NH:1][C:2]1.[O+]#[C-:3]
broken C2–C3, C3–H4; formed N1–H4
barrier 63 ± 1 kcal/mol; ΔE +24 ± 1 kcal/mol

N=C1N=C(C=O)[C:2]1([CH3:1])[F:3]>>N=C1N=C(C=O)[C:2]1=[CH2:1].[FH:3]
broken C1–H4, C2–F3; formed F3–H4
barrier 66 ± 1 kcal/mol; ΔE +13 ± 1 kcal/mol

CC1(F)C(C=O)=[N:3][C:1]1=[NH:2]>>CC(F)(C(C=O)=[NH:3])[C:1]#[N:2]
broken C1–N3, N2–H4; formed N3–H4
barrier 69 ± 1 kcal/mol; ΔE -20 ± 1 kcal/mol


C=C(N)/[CH:3]=[N:4]/O.O[CH:1](CCl)N=[S:2]>>C=C(N)[CH:3]([S:2]/N=[C:1](\O)CCl)[NH:4]O
broken C1–H5; formed S2–C3, H5–N4
barrier 14 ± 2 kcal/mol; ΔE -33 ± 2 kcal/mol

C=C(N)/[CH:3]=[N:4]/O.O[CH:1](CCl)N=[S:2]>>C=C(N)[CH2:3][N:4](O)[S:2]/N=[C:1](\O)CCl
broken C1–H5; formed S2–N4, H5–C3
barrier 20 ± 2 kcal/mol; ΔE -27 ± 2 kcal/mol


CN=C=C(C)C(F)C1=[C:1](O)[CH2:2]1>>CN=C=C(C)C(F)C([C:1]O)=[CH2:2]
broken C1–C2
barrier 30 ± 1 kcal/mol; ΔE +12 ± 1 kcal/mol

CN=C=C(C)C(F)C1=[C:1]([OH:2])[CH2:3]1>>CN=C=C(C)C(F)C(=[C:1]=[O:2])[CH3:3]
broken C1–C3, O2–H4; formed C3–H4
barrier 57 ± 1 kcal/mol; ΔE -41 ± 1 kcal/mol

CN=C=C(C)C(F)[C:1]1=C([OH:2])C1>>CN=C=C(C)[C@H](F)[C@H:1]1CC1=[O:2]
broken O2–H3; formed C1–H3
barrier 70 ± 1 kcal/mol; ΔE -21 ± 1 kcal/mol


C=[C:4](C)[CH2:1][O:2][O+:3](C)[B-](F)(F)F>>C=[C:4](C)[O:2][CH2:1][O+:3](C)[B-](F)(F)F
broken C1–C4, O2–O3; formed C1–O3, O2–C4
barrier 36 ± 1 kcal/mol; ΔE -56 ± 1 kcal/mol


C=N[C@@H]1NC[C@H]([SH:1])[N:2]1CN=O>>C=NC1NCC([S-:1])[NH+:2]1CN=O
broken S1–H3; formed N2–H3
barrier 33 ± 1 kcal/mol; ΔE +16 ± 1 kcal/mol

C=N[C@@H]1NC[C@H](S)N1[CH2:1]N=[O:2]>>C=N[C@@H]1NC[C@H](S)N1/[CH:1]=N/[OH:2]
broken C1–H3; formed O2–H3
barrier 58 ± 1 kcal/mol; ΔE -24 ± 1 kcal/mol

C=N[C@@H]1N[CH2:1][C@H:2]([SH:3])N1CN=O>>C=NC(N[CH3:1])N(CN=O)[CH:2]=[S:3]
broken C1–C2, S3–H4; formed C1–H4
barrier 72 ± 1 kcal/mol; ΔE -1 ± 1 kcal/mol